Computed reactions and their energies (gas phase, no zero-point energy; reactants and products apart; closed-shell steps only; ±3 kJ/mol)

Reactions of C[C@@H]1[C@@H](F)O[C@@]1(N)OC(Cl)Cl
- C/C=C(\N)OC(Cl)Cl.O=CF: energy change 40 kJ/mol
- C/C=C/F.NC(=O)OC(Cl)Cl: energy change -20 kJ/mol

Reactions of C=CO/N=C\S.COC1=C(N)N1
- COC1(CCO/N=C\S)N=C1N: energy change -309 kJ/mol

Reactions of CC(=O)[C@@]1(S)C[C@@H](S)O1
- C[C@@]1(O)S[C@@]12C[C@@H](S)O2: energy change 20 kJ/mol
- CC(=O)C(=S)CC(O)S: energy change -51 kJ/mol
- CC(=O)C(O)(S)CC=S: energy change -54 kJ/mol
- C[C@]1(O)S[C@@H]2C[C@@]1(S)O2: energy change -12 kJ/mol
- C=CS.CC(=O)C(=O)S: energy change -3 kJ/mol
- C=C(S)C(C)=O.O=CS: energy change -10 kJ/mol

Reactions of CC(C)SC(C#N)C(C)C
- CC(C)=S.CC(C)C=C=N: energy change 182 kJ/mol
- CC(C)C1[C]NC(C)(C)S1: energy change 127 kJ/mol